Dissociation, calculated (gas phase, electronic energies; products in contact; closed-shell steps only; machine-learned potential)

barrier, reaction energy in kJ/mol
- COOC(=C=S)C=N → C[O-].N=CC(=O)C#[S+]: 35 ± 2, 26 ± 9
- CONN=C=C(C)SC → C/[S+]=C(/C)C#N.CO[NH-]: 91 ± 9, 66 ± 9
- CN[C@H](S)[Si@@H](C)[C@@](C)(N)OC → C/[NH+]=C/[Si@@H](C)[C@@](C)(N)OC.[SH-]: 137 ± 3, 107 ± 3
- CC1(C)OC=C(N)C1(N)Cl → CC1(C)OC=C(N)C1=[NH2+].[Cl-]: 25 ± 3, -21 ± 3
- CN/C=C(\NN)ON → CNC=C=[NH+]N.N[O-]: 317 ± 9, 295 ± 9
- S=NC#COCN1CN1 → C=[N+]1CN1.[O-]C#CN=S: 102 ± 9, 91 ± 9
- CC(N)(Br)C1=C(C#N)NOC1 → C/C(N)=C1/CO[NH+]=C1C#N.[Br-]: 61 ± 3, 22 ± 3